Calculated barriers (gas phase, electronic energies; closed-shell steps only)

Reactions of CCCC(=O)NCNC(C)=O
* C=C.C=C(O)NCNC(C)=O, barrier 70.9 ± 0.8 kcal/mol
* CC/C=C(\O)NCNC(C)=O, barrier 72.5 ± 0.8 kcal/mol

Reactions of C=CCCNC(=O)CCF
* C=CCC/N=C(/O)CCF, barrier 47.1 ± 0.7 kcal/mol
* C=CC.C=NC(=O)CCF, barrier 55.8 ± 0.7 kcal/mol
* CC1CCN=C(CCF)O1, barrier 56.9 ± 0.7 kcal/mol
* FCCC1=NCCCCO1, barrier 63.6 ± 0.7 kcal/mol
* FC/C=C1/NCCCCO1, barrier 67.6 ± 0.8 kcal/mol
* O=C(CCF)N1CCCC1, barrier 84.7 ± 0.7 kcal/mol
* C=CC=C.NC(=O)CCF, barrier 85.7 ± 0.7 kcal/mol
* C=CCCN=C=O.CCF, barrier 87.0 ± 0.7 kcal/mol

Reactions of S=C1CC=CC1Br
* Br.S=C1C=CC=C1, barrier 36.6 ± 0.5 kcal/mol
* S=C1C=CC(Br)C1, barrier 37.2 ± 2.1 kcal/mol
* SC1=C(Br)C=CC1, barrier 65.1 ± 0.5 kcal/mol

Reactions of C=C[C@]1(C)CC[C@@H]1C=O
* C/C1=C/CO/C=C/CC1, barrier 41.7 ± 0.4 kcal/mol
* C=CC(=C)CC/C=C/O, barrier 49.1 ± 0.4 kcal/mol
* C/C=C(/C)CCC=C=O, barrier 55.9 ± 2.0 kcal/mol
* C/C=C(\C)CCC=C=O, barrier 60.1 ± 0.4 kcal/mol
* C=C=C(C)CC/C=C/O, barrier 62.0 ± 0.4 kcal/mol
* C=CC1(C)CC/C1=C/O, barrier 74.2 ± 0.4 kcal/mol

Reactions of CC(Br)=C=C(O)O
* Br.CC#CC(=O)O, barrier 9.6 ± 0.5 kcal/mol
* CC(Br)=C=C=O.O, barrier 47.5 ± 0.5 kcal/mol
* C=C(Br)C=C(O)O, barrier 64.2 ± 0.5 kcal/mol
* CC(O)(Br)C#CO, barrier 72.0 ± 0.5 kcal/mol
* C.O=C(O)C#CBr, barrier 73.8 ± 0.5 kcal/mol

Reactions of CC#CC(N)C(C)(C)CCl
* C#CC.CC(C)(C=N)CCl, barrier 78.1 ± 0.7 kcal/mol
* C[C@H]1C=C(N)[C@@](C)(CCl)C1, barrier 80.0 ± 0.7 kcal/mol
* CC1=C(N)C1C(C)(C)CCl, barrier 90.5 ± 2.1 kcal/mol

Reactions of CC#CCC(=O)NC
* CC#CC/C(O)=N\C, barrier 50.0 ± 0.6 kcal/mol
* C=C=CC.CN=C=O, barrier 61.4 ± 0.6 kcal/mol
* CC#C/C=C(/O)NC, barrier 61.7 ± 0.6 kcal/mol
* CC#CC.CN=C=O, barrier 87.2 ± 0.6 kcal/mol

Reactions of O=C1CC[SiH2]C1
* C=C1CC[SiH2]O1, barrier 47.4 ± 0.5 kcal/mol
* OC1=C[SiH2]CC1, barrier 65.9 ± 0.4 kcal/mol
* OC1=CC[SiH2]C1, barrier 68.7 ± 0.4 kcal/mol
* C=[SiH]CCC=O, barrier 75.3 ± 0.5 kcal/mol
* CC[SiH2]C=C=O, barrier 82.4 ± 0.4 kcal/mol
* O[C@]12C[SiH2][C@H]1C2, barrier 84.1 ± 0.4 kcal/mol